Computed reactions, easiest found (gas phase, electronic energies; reactants and products apart)

**O=NC1=CCN=N1**
→ O=NC1=NN=CC1: Ea = 24.5 ± 2.1 kcal/mol; energy change -5.8 ± 2.1 kcal/mol  ([1,5] hydrogen shift)
→ O=Nc1cc[nH]n1: Ea = 27.3 ± 2.1 kcal/mol; energy change -30.9 ± 2.1 kcal/mol  ([1,5] hydrogen shift)
**C=C(O)/C([SiH3])=C\C**
→ C=C/C([SiH3])=C(\C)O: Ea = 37.0 ± 0.5 kcal/mol; energy change -1.2 ± 0.5 kcal/mol  ([1,5] hydrogen shift)
→ CC1CC(O)=C1[SiH3]: Ea = 43.7 ± 0.5 kcal/mol; energy change 3.0 ± 0.5 kcal/mol  (ring closure (ring of 4))
→ C/C(O)=C1\[SiH2]C1C: Ea = 58.1 ± 0.5 kcal/mol; energy change 11.9 ± 0.5 kcal/mol
→ CCC1([SiH3])CC1=O: Ea = 59.6 ± 0.5 kcal/mol; energy change 12.9 ± 0.5 kcal/mol
→ C=C1OC1([SiH3])CC: Ea = 70.0 ± 0.5 kcal/mol; energy change 23.5 ± 0.5 kcal/mol
**CC[C@@H](C)[C@H](O)Cl**
→ CCC(C)C=O.Cl: Ea = 32.1 ± 0.5 kcal/mol; energy change 11.1 ± 0.5 kcal/mol  (loss of hydrogen chloride)
→ CC/C(C)=C/O.Cl: Ea = 43.0 ± 0.5 kcal/mol; energy change 18.4 ± 0.5 kcal/mol  (loss of hydrogen chloride)
→ CC/C(C)=C\Cl.O: Ea = 78.6 ± 0.5 kcal/mol; energy change 14.1 ± 0.5 kcal/mol  (loss of water)
→ CCCC.O=CCl: Ea = 91.4 ± 0.5 kcal/mol; energy change 13.0 ± 0.5 kcal/mol
**CO/C=C\CN.OCC1CO1**
→ CO[C@@H](CCN)OC[C@H]1CO1: Ea = 43.3 ± 0.8 kcal/mol; energy change -19.4 ± 0.8 kcal/mol  (addition)
→ CO[C@@H]1OC[C@@H](CO)[C@@H]1CN: Ea = 53.1 ± 0.8 kcal/mol; energy change -52.0 ± 0.8 kcal/mol
**C[C@@H](CN)[C@@H](C)C(=O)Cl**
→ C[C@H]1CNC(=O)[C@@H]1C.Cl: Ea = 8.0 ± 0.6 kcal/mol; energy change -8.6 ± 0.6 kcal/mol  (loss of hydrogen chloride)
→ C[C@@H]([C@H](N)Cl)[C@@H](C)C=O: Ea = 50.6 ± 0.6 kcal/mol; energy change 7.1 ± 0.6 kcal/mol
→ C[C@@H](Cl)[C@@H](C)CN.[C-]#[O+]: Ea = 72.8 ± 0.6 kcal/mol; energy change 10.5 ± 0.6 kcal/mol  (loss of carbon monoxide)
→ C/C(=C(/O)Cl)C(C)CN: Ea = 82.7 ± 0.6 kcal/mol; energy change 18.8 ± 0.6 kcal/mol  ([1,3] hydrogen shift)
→ C=N.CCC(C)C(=O)Cl: Ea = 107.7 ± 0.6 kcal/mol; energy change 22.4 ± 0.6 kcal/mol
**CC1(C)OC(=N)O1**
→ CC(C)=O.N=C=O: Ea = 33.5 ± 0.5 kcal/mol; energy change -8.2 ± 0.5 kcal/mol  (retro-[2+2] cycloaddition)
→ C=C(C)OC(N)=O: Ea = 91.3 ± 0.6 kcal/mol; energy change -14.6 ± 0.5 kcal/mol